Calculated reactions (gas phase, no zero-point energy; closed-shell steps only; ±0.6 kcal/mol)

Reactant: CCCCC(F)(Br)OC
Product: CCC/C=C(\Br)OC.F
Barrier: 59.4 kcal/mol

Reactant: CCCCC(F)(Br)OC
Product: CBr.CCCCC(=O)F
Barrier: 62.9 kcal/mol

Reactant: CCCCC(F)(Br)OC
Product: CCC/C=C(/Br)OC.F
Barrier: 65.5 kcal/mol

Reactant: CCCCC(F)(Br)OC
Product: CO[C@@H](F)CC[C@@H](C)Br
Barrier: 70.8 kcal/mol

Reactant: CCCCC(F)(Br)OC
Product: CCCCC(=O)Br.CF
Barrier: 75.8 kcal/mol

Reactant: CCCCC(F)(Br)OC
Product: CCC/C=C(\F)Br.CO
Barrier: 85.6 kcal/mol

Reactant: CCCCC(F)(Br)OC
Product: CC(C)CCC(O)(F)Br
Barrier: 91.7 kcal/mol

Reactant: CC/C(=C/F)NC[SiH3]
Product: C=C(CC)NC[SiH2]F
Barrier: 60.9 kcal/mol

Reactant: CC/C(=C/F)NC[SiH3]
Product: C=[SiH2].CCC(=N)CF
Barrier: 63.7 kcal/mol

Reactant: CC/C(=C/F)NC[SiH3]
Product: CCC1(CF)NC[SiH2]1
Barrier: 75.4 kcal/mol

Reactant: C=C[C@@H](C)O[C@@H](C)N
Product: C/C=C/C.CC(N)=O
Barrier: 46.8 kcal/mol

Reactant: C=C[C@@H](C)O[C@@H](C)N
Product: C[C@H]1N[C@H](C)[C@@H](C)O1
Barrier: 54.9 kcal/mol

Reactant: C=C[C@@H](C)O[C@@H](C)N
Product: C=CC(C)O.C=CN
Barrier: 58.8 kcal/mol

Reactant: C=C[C@@H](C)O[C@@H](C)N
Product: C[C@@H]1CCN[C@H](C)O1
Barrier: 59.6 kcal/mol